[1,3] hydrogen shift, calculated (gas phase, no zero-point energy; closed-shell steps only; from a machine-learned potential, ±0.6 kcal/mol)

(reaction energy; kcal/mol)
CC(N)N(C)C(=O)C1CC1>>CC(N)N(C)C(O)=C1CC1  36.7
C/C=C1\NCCC1(C)C(C)=N>>C=C(N)C1(C)CCN/C1=C\C  4.3
C/N=C(\C)NCO>>CN/C(C)=N/CO  3.2
CCC(Cl)/C(F)=C\O>>CC[C@@H](Cl)[C@@H](F)C=O  -8.9
CCOC(=O)C(C)/C(C)=N/C>>CCO/C(O)=C(C)\C(C)=N\C  25.2
CN1CC=C(N)C1O>>CN1CCC(=N)C1O  -0.7
CC1(C)NC(=S)C1N>>CC1(C)N=C(S)C1N  13.3
N#CC(=S)C1SC1=O>>N#C/C(S)=C1\SC1=O  3.4
C#CC(F)=C(N)N>>C#C/C(F)=C(\[NH-])[NH3+]  42.7
C#CN(O)C(=S)NO>>C#CN(O)/C(S)=N\O  8.7
CC(=S)[C@@H]1C(=S)NC[C@@H]1N>>CC(=S)[C@@H]1C(S)=NC[C@@H]1N  11.1
C/N=N/C1=C(CO)C1>>C=NNC1=C(CO)C1  -3.4
CCCOC(O)(F)C(N)=O>>CCCOC(O)(F)C(=N)O  15.2
CCC(=S)C(=O)[SiH3]>>C/C=C(/S)C(=O)[SiH3]  3.4
COCN(C)C#[NH+]>>CO/C=[N+](\C)C=N  -21.5